Lowest calculated barriers found (electronic energies, gas phase; products apart; closed-shell steps only; machine-learned potential)

reaction, barrier, reaction energy (kcal/mol)
C=C(P)C(C)CO -> C/C=C(/C)P.C=O | 42.5 ± 0.5 | +18.2 ± 0.5
C=C(P)C(C)CO -> C[C@@H](CO)[C@@H]1CP1 | 52.8 ± 2.1 | -3.6 ± 0.5
C=C(P)C(C)CO -> C[C@@H]1CO[C@@]1(C)P | 68.0 ± 0.5 | +7.1 ± 0.5
C=C(P)C(C)CO -> C=C(C)C(=C)P.O | 69.4 ± 0.5 | +8.1 ± 0.5
C=C(P)C(C)CO -> C[C@@H]1COC[C@H]1P | 71.3 ± 0.5 | -8.0 ± 0.5
C=C(P)C(C)CO -> C[C@@H]1COC[C@@H]1P | 71.4 ± 0.5 | -7.0 ± 0.5
C=C(P)C(C)CO -> C=C(P)CC.C=O | 92.9 ± 0.5 | +19.2 ± 0.5
C#Cc1nson(N=O)s1 -> C#C/C(=N/SN=O)SN=O | 25.7 ± 2.1 | -5.5 ± 0.7
C=C1[BH2-][NH2+]CC1(C)C(=C)CS -> C=C1[C@@H](S)C[C@H]2[BH2-][NH2+]C[C@@]12C | 77.0 ± 0.8 | -17.9 ± 0.8